Computed reactant, transition state and product (gas phase, electronic energies; machine-learned potential, ±0.7 kcal/mol)

CP(C)CC(=O)Cl.O=[N+]=O → CP(C)(=O)CC(=O)Cl.N#[O+] (substitution at oxygen)

Reactant (Å):
C 0.524 -0.854 0.100
C 1.264 -0.000 -0.843
O 1.797 1.053 -0.624
Cl 1.258 -0.596 -2.526
P -1.292 -0.315 0.053
C -1.210 0.975 1.349
C -1.962 -1.713 1.023
H 0.562 -1.892 -0.216
H 0.932 -0.726 1.101
H -0.594 1.808 1.010
H -2.216 1.355 1.522
H -0.811 0.591 2.287
H -1.959 -2.619 0.419
H -2.997 -1.481 1.274
H -1.407 -1.884 1.945
O 1.687 2.666 -2.807
N 2.671 2.181 -2.595
O 3.689 1.740 -2.447

Transition state (Å), 5 kcal/mol above it:
C 0.982 -0.922 0.262
C 1.881 -0.204 -0.678
O 2.430 0.834 -0.503
Cl 1.903 -0.948 -2.321
P -0.653 -0.021 0.121
C -0.567 1.086 1.564
C -1.831 -1.304 0.641
H 0.853 -1.962 -0.025
H 1.367 -0.836 1.278
H 0.272 1.772 1.451
H -1.484 1.669 1.622
H -0.445 0.519 2.486
H -1.883 -2.087 -0.114
H -2.817 -0.855 0.739
H -1.541 -1.737 1.597
O -0.500 1.263 -2.497
N 0.465 1.786 -2.776
O 1.501 2.239 -2.823

Product (Å), at -90 kcal/mol:
C 0.696 -1.039 -0.492
C 1.891 -0.319 -1.068
O 1.895 0.836 -1.384
Cl 3.286 -1.326 -1.274
P -0.541 0.093 0.201
C 0.230 0.965 1.551
C -1.836 -0.938 0.856
H 0.229 -1.618 -1.294
H 1.013 -1.754 0.268
H 1.027 1.604 1.172
H -0.524 1.585 2.033
H 0.637 0.264 2.280
H -2.281 -1.523 0.053
H -2.601 -0.296 1.290
H -1.446 -1.604 1.625
O -1.110 1.048 -0.840
N -0.257 1.613 -2.455
O -0.374 2.694 -2.499

Bond lengths, start to saddle to product (Å; atoms in order): O16–N17 1.12, 1.13, 1.91; P5–O16 5.09, 2.92, 1.52